Calculated reactions, lowest barriers found (gas phase, no zero-point energy; reactants and products apart)

CC[C@H]1[C@H](C)[C@@H]1N=C=CF

| product | reaction energy (kcal/mol) | barrier (kcal/mol) | kind |
|---|---|---|---|
| C=CC(/C=N\C=C/F)CC | -16.5 ± 0.7 | 28.2 ± 0.7 |  |
| CC[C@@H]1/C(=C/F)N=C[C@H]1C | -41.6 ± 0.7 | 47.1 ± 2.1 | [1,3] shift of a group |
| CCC1=CC1C.N#CCF | 14.8 ± 0.7 | 51.6 ± 0.7 |  |
| CC[C@H]1[C@@H]2CC(CF)=N[C@H]12 | -36.3 ± 0.7 | 68.2 ± 0.7 |  |

CC(=O)/C=C(/C)CO

| product | reaction energy (kcal/mol) | barrier (kcal/mol) | kind |
|---|---|---|---|
| C/C(O)=C/C(C)=C/O | 7.1 ± 0.3 | 32.8 ± 0.3 | [1,5] hydrogen shift |
| CC1=CC(C)(O)OC1 | -3.0 ± 0.3 | 39.9 ± 0.4 |  |
| CC1=C[C@H](C)[C@@H](O)O1 | -4.8 ± 0.3 | 61.9 ± 2.1 |  |
| CC(O)=C=C(C)CO | 26.3 ± 0.3 | 73.3 ± 0.3 | [1,3] hydrogen shift |
| C=C(/C=C(\C)O)CO | 13.9 ± 0.3 | 88.6 ± 0.4 | [1,5] hydrogen shift |

C=C([SiH3])C=O.ClC1=C2CC12Br

| product | reaction energy (kcal/mol) | barrier (kcal/mol) | kind |
|---|---|---|---|
| O=C[C@]1([SiH3])C[C@@]12CC(Br)=C2Cl | -66.4 ± 0.8 | -0.8 ± 0.8 |  |
| C=C(C=O)[SiH2]C1CC(Br)=C1Cl | -81.0 ± 0.8 | 5.9 ± 0.8 |  |
| C=C([SiH3])C(=O)C1CC(Br)=C1Cl | -74.3 ± 0.8 | 12.4 ± 0.8 |  |
| O=C[C@H]([SiH3])C[C@]1(Cl)C2=C[C@@]21Br | -20.1 ± 0.8 | 18.9 ± 0.8 | addition |
| C=C([SiH3])[C@H](O)[C@]1(Cl)C2=C[C@@]21Br | -13.0 ± 0.8 | 24.9 ± 0.9 | addition |